Substituent effects on [R]C(=C)C1CO1, calculated (electronic energies, gas phase; closed-shell steps only; lowest routes found; machine-learned potential)

R = benzyl: C=C(Cc1ccccc1)C1CO1 → C/C(=C\C=O)Cc1ccccc1

R,barrier / kJ/mol,reaction energy / kJ/mol
trimethylsilyl,227 ± 9,-98 ± 3
silyl,231 ± 9,-96 ± 2
aminomethyl,235 ± 9,-108 ± 2
vinyl,237 ± 8,-110 ± 1
dihydroxyboryl,254 ± 9,-73 ± 2
4-aminophenyl,265 ± 9,-113 ± 4
4-methoxyphenyl,265 ± 9,-112 ± 2
4-fluorophenyl,266 ± 9,-109 ± 4
phenyl,266 ± 9,-110 ± 2
4-chlorophenyl,266 ± 9,-109 ± 4
4-cyanophenyl,266 ± 9,-107 ± 4
methoxy,267 ± 8,-130 ± 1
tert-butyl,268 ± 8,-105 ± 2
dimethylphosphino,269 ± 9,-106 ± 2
mercapto,269 ± 9,-111 ± 2
ethyl,270 ± 8,-109 ± 1
isopropenyl,270 ± 8,-107 ± 1
methyl,270 ± 8,-110 ± 1
2-oxopropyl,271 ± 8,-107 ± 2
bromo,271 ± 9,-107 ± 2
allyl,272 ± 8,-107 ± 1
cyclobutyl,272 ± 9,-110 ± 2
propargyl,273 ± 8,-106 ± 1
2-hydroxyethyl,273 ± 8,-103 ± 1
fluoromethyl,273 ± 9,-103 ± 2
isopropyl,273 ± 8,-107 ± 1
chloromethyl,273 ± 9,-104 ± 2
propynyl,273 ± 8,-107 ± 1
methoxymethyl,273 ± 8,-106 ± 1
chloro,274 ± 9,-109 ± 2
ethynyl,274 ± 8,-105 ± 1
acetoxy,274 ± 8,-114 ± 2
carbamoyl,274 ± 9,-101 ± 2
cyclopropyl,274 ± 8,-111 ± 1
benzyl,275 ± 9,-108 ± 2
methylsulfinyl,275 ± 9,-100 ± 2
carboxy,275 ± 8,-100 ± 1
difluoromethyl,275 ± 9,-104 ± 2
phenoxy,275 ± 9,-122 ± 2
cyanomethyl,275 ± 9,-101 ± 2
2-furyl,276 ± 9,-111 ± 2
fluoro,276 ± 9,-117 ± 2
trifluoromethoxy,277 ± 9,-112 ± 3
carboxymethyl,277 ± 9,-106 ± 2
dimethylamino,279 ± 9,-123 ± 2
amino,283 ± 9,-116 ± 2
hydroxy,285 ± 8,-115 ± 1